Isomers, calculated energies in kcal/mol (electronic energies, gas phase; best shapes found; machine-learned potential, ±0.5 kcal/mol)

CCC1(F)C=NCCO1 < C=C[C@](F)(OC)[C@@H]1CN1 < CC[C@](F)(OC)[C@@H]1C=N1
0.0, 35.2, 39.2

---

C/N=C(\N)NCO < CN/C(N)=N/CO < C/N=C(\[NH-])[NH2+]CO
0.0, 2.8, 31.0

---

C=C(Cl)C(F)Cl < FC/C(Cl)=C/Cl < F/C=C(\Cl)CCl < FCC=C(Cl)Cl < F[C@]1(Cl)C[C@H]1Cl < FC1[C@H](Cl)[C@H]1Cl
0.0, 1.6, 1.8, 3.8, 12.0, 14.5

---

CCC(=O)C(C)F < CC(O)(F)C1CC1 < CC(F)C1(O)CC1
0.0, 9.6, 19.4